Computed reactions and their energies (gas phase, no zero-point energy; relative to separate molecules; products apart, ions in contact; closed-shell steps only; ±3 kJ/mol)

Start: C=CC=C=C=N.CCC1=CSS1

| product | reaction energy (kJ/mol) |
|---|---|
| C/C=C1\SS[C@@H]1[C@H](C)C=C=C=N | -82 |

Start: CC(O)N(C=S)C(CN)CN

| product | reaction energy (kJ/mol) |
|---|---|
| C.NCC(CN)N(C=O)C=S | 35 |
| CC(O)/N=C\[S-].NCC1C[NH2+]1 | 188 |
| C=CN(C=S)C(CN)CN.O | 96 |
| CCO.NCC(CN)N=C=S | 68 |

Start: C[C@@H]1[C@@H](C)C1(C)C(C)(C)Cl

| product | reaction energy (kJ/mol) |
|---|---|
| C/C=C(\C)C(C)C(C)(C)Cl | -39 |
| C=CC(C)(CC)C(C)(C)Cl | -21 |

Start: C=C(N)N1CP1.C=NC(=C)CN

| product | reaction energy (kJ/mol) |
|---|---|
| NCC1=NCCC(N)(N2CP2)C1 | -187 |
| C=NC(C)(CN)CC(=N)N1CP1 | -113 |